Easiest reactions found, calculated (gas phase, electronic energies; reactants and products apart; from a machine-learned potential, ±0.6 kcal/mol)

reaction, barrier, reaction energy (kcal/mol)
C#N.C=C/C=C\OC>>COC1C=CCN=C1,33.7,-19.1
C#N.C=C/C=C\OC>>C/C=C\C(C#N)OC,37.3,-21.1
C#N.C=C/C=C\OC>>[C-]#[N+]C(/C=C/C)OC,42.8,-4.4
C#N.C=C/C=C\OC>>COC=C=CCC=N,44.6,+7.1
C#N.C=C/C=C\OC>>C=C=CC(N=C)OC,55.2,+13.0
C#N.C=C/C=C\OC>>C=NCC=C=COC,58.0,+15.2
C#N.C=C/C=C\OC>>COC/C=C/CC#N,61.6,-23.0
C[C@H](F)[C@@H](S)OCN>>CC(F)C=S.NCO,36.6,+18.2
C[C@H](F)[C@@H](S)OCN>>C=N.C[C@H](F)[C@H](O)S,51.4,+18.6
C[C@H](F)[C@@H](S)OCN>>CC(F)C=O.NCS,56.1,+12.4
C[C@H](F)[C@@H](S)OCN>>C/C=C(/S)OCN.F,66.7,+13.0
C[C@H](F)[C@@H](S)OCN>>C/C(F)=C/S.NCO,77.6,+15.5
C/C=C/CC#N.C1=CCC=C1>>CCC(CC#N)C1C=CC=C1,32.6,-22.3
C/C=C/CC#N.C1=CCC=C1>>C=C[C@H](CC#N)[C@H]1C=CCC1,36.0,-18.2